Calculated reactions (gas phase, electronic energies; closed-shell steps only)

Reactions of CC1CC=C(Br)N1
  C[C@@H]1C[C@H]1C(=N)Br   barrier 68.3 ± 2.1 kcal/mol
  C=CCCC(=N)Br   barrier 68.6 ± 0.5 kcal/mol
  CC1CC=C=[NH+]1.[Br-]   barrier 73.8 ± 2.1 kcal/mol
  C[C@@H]1C[C@@H](Br)C=N1   barrier 78.4 ± 2.1 kcal/mol
  BrC1=CCC=N1.C   barrier 85.6 ± 2.1 kcal/mol
  Br.CC1CC=C=N1   barrier 93.0 ± 0.7 kcal/mol